[R]C1=CC(=O)C=CC1=O with methanethiol (addition): computed barriers for 7 substituents R (gas phase, electronic energies; relative to separate molecules; lowest routes found; machine-learned potential)

R = vinyl: C=CC1=CC(=O)C=CC1=O.CS → C=CC1=CC(=O)CC(SC)C1=O

| R | barrier (kcal/mol) | reaction energy (kcal/mol) |
|---|---|---|
| hydroxy | 45.3 ± 2.1 | -19.4 ± 0.8 |
| vinyl | 46.1 ± 0.9 | -19.3 ± 0.8 |
| methoxycarbonyl | 46.4 ± 1.0 | -18.8 ± 1.0 |
| trifluoromethoxy | 47.1 ± 1.1 | -19.7 ± 1.1 |
| dimethylphosphino | 47.3 ± 0.9 | -18.3 ± 0.9 |
| bromo | 48.1 ± 0.8 | -19.7 ± 0.8 |
| dihydroxyboryl | 48.9 ± 0.9 | -16.9 ± 0.9 |